[3,3] sigmatropic shift: 10 computed examples (gas phase, electronic energies)

barrier, reaction energy in kcal/mol
CC1=C2CNC(N)=C(O[SiH2]2)S1>>C=C1[SiH2]O[C@]2(C(=N)N)S[C@]12C  7.2 ± 0.8  -62.9 ± 0.8
C=C1[C@H](C(=O)[SiH3])[C@@H]1CC>>CC/C=C1/C=C([SiH3])OC1  34.6 ± 2.1  -26.6 ± 0.6
C=C=NC(C)(CCN)C(=C)F>>C/C(CCN)=C(/F)CCC#N  20.4 ± 0.8  -32.3 ± 0.8
C=C=C(CC)OC=C>>CCC#CCCC=O  31.6 ± 0.3  -19.2 ± 0.3
CC(CC#CF)/N=C/N>>C=C=C(F)C(N)/N=C/C  33.0 ± 0.6  -4.6 ± 0.6
CC(=C=O)CC1=CC1>>C=C1CC1OC#CC  53.3 ± 0.3  26.5 ± 0.3
S=C(Br)C1CC=CC1=S>>C=CC1SC(Br)=CC1=S  51.8 ± 0.7  2.5 ± 0.6
CC(CC#CF)/N=C/N>>C=C=C(F)C(N)/N=C\C  35.2 ± 0.6  -0.6 ± 0.6
C#CCC(C)(N)C=S>>C=C=CS/C=C(\C)N  28.2 ± 0.6  -2.9 ± 0.6
CC(F)(/C=C/N)SC=O>>C/C(F)=C\C(N)OC=S  27.4 ± 0.6  6.5 ± 0.6